Isomers, calculated energies in kJ/mol (gas phase, no zero-point energy; best shapes found; from a machine-learned potential)

CC(=O)C(C(C)=O)C(N)Cl < CC(=O)/C(=C\N)C(C)(O)Cl < CC(=O)[C@H](C=N)[C@@](C)(O)Cl < C/C(O)=C(\C=N)C(C)(O)Cl
0, 13 ± 3, 33 ± 3, 73 ± 3

N=C(F)C(=O)Br < FC1=C(Br)ON1 < FC1(Br)[C]ON1
0, 335 ± 2, 461 ± 2

C/C(=C/N)CSC=O < CC1(C=N)CSCO1 < CC1(CSC=O)CN1 < C=C(C=N)CSCO < CC(=C=N)CSCO
0, 25 ± 2, 53 ± 2, 84 ± 2, 96 ± 2

CCC1=[P+]([O-])S1 < OP1SC12CC2 < O=PCCC=S < OP1CCC1=S < OP1CC=C1S < SC12CCP1O2 < O[P-]CCC#[S+]
0, 1 ± 2, 4 ± 2, 8 ± 2, 12 ± 2, 74 ± 2, 188 ± 9